Lowest calculated barriers found (gas phase, no zero-point energy; products apart; from a machine-learned potential, ±0.8 kcal/mol)

Reactions of CC1=C(C)C(S)(C(=O)O)CC1

| product | reaction energy (kcal/mol) | barrier (kcal/mol) | kind |
|---|---|---|---|
| C[C@H]1CC[C@]2(C(=O)O)S[C@]12C | -2 | 54 |  |
| CC1=CCC(S)=C1C.O=CO | +23 | 61 | loss of formic acid |
| C=C1[C@@]2(C)CC[C@]1(S)C2(O)O | +37 | 72 |  |
| CC/C(C)=C(/C)C(=S)C(=O)O | +21 | 77 |  |
| CC1=C(C)C(S)CC1.O=C=O | -6 | 79 | loss of carbon dioxide |

Reactions of C=NC1(O)C=C1C(=O)O

| product | reaction energy (kcal/mol) | barrier (kcal/mol) | kind |
|---|---|---|---|
| C=NC(=O)C(=C)C(=O)O | -46 | 30 |  |
| C#N.O=C(O)C1=C(O)C1 | +4 | 47 | loss of hydrogen cyanide |
| C#N.O=C(O)C1C=C1O | +4 | 49 | loss of hydrogen cyanide |